Isomers, calculated energies in kcal/mol (gas phase, no zero-point energy; best shapes found)

| isomer | energy |
|---|---|
| CC1(F)C=CCC1=O | 0.0 |
| C/C(F)=C/CC=C=O | 19.9 ± 0.6 |
| C[C@]1(F)C(=O)[C@H]2C[C@H]21 | 24.0 ± 0.6 |
| CC(F)(C=O)C1C=C1 | 53.3 ± 0.6 |
| C[C@]1(F)C(O)=C2C[C@H]21 | 75.3 ± 0.6 |

| isomer | energy |
|---|---|
| COC(=O)C/N=C/C=O | 0.0 |
| CO/C(O)=C/N=C/C=O | 12.6 ± 0.6 |
| CO[C@H]1C=N[C@@H](C=O)O1 | 13.0 ± 0.6 |
| COC(=O)CN=C=CO | 20.6 ± 0.6 |
| CO/C([O-])=C/[N+]1=CC1O | 48.1 ± 0.6 |

| isomer | energy |
|---|---|
| CCC1=C(C)SCC=C1Cl | 0.0 |
| CC[C@]12S[C@@]1(C)CC=C2Cl | 0.1 ± 0.7 |
| C=C/C(Cl)=C(/CC)C(C)=S | 17.9 ± 0.7 |

| isomer | energy |
|---|---|
| CCC(=C=CO)OC(C)=O | 0.0 |
| C=C(O)O/C(=C/C=O)CC | 0.5 ± 0.4 |
| C=C(O)OC(=C=CO)CC | 26.5 ± 0.4 |

| isomer | energy |
|---|---|
| Nc1ccc(C2C=COC=C2)cc1 | 0.0 |
| C=C/C(=C\C=O)c1ccc(N)cc1 | 2.6 ± 0.9 |
| N=C1C=CC(C2C=COC=C2)=CC1 | 26.5 ± 0.9 |

| isomer | energy |
|---|---|
| CN(O)C(=O)Cl | 0.0 |
| O=C(Cl)CNO | 5.1 ± 0.4 |
| O/N=C(/O)CCl | 5.5 ± 0.4 |
| ON1CC1(O)Cl | 34.0 ± 0.4 |

| isomer | energy |
|---|---|
| CC/C=C1/CBCC1 | 0.0 |
| C=C1CCBC1CC | 2.0 ± 0.6 |
| BC/C(C=C)=C/CC | 22.6 ± 0.6 |
| B=C/C(=C/CC)CC | 36.9 ± 0.6 |

| isomer | energy |
|---|---|
| O=CN1SC1=O | 0.0 |
| O=C=NC1OS1 | 1.2 ± 0.4 |
| [O-]c1noc[s+]1 | 17.8 ± 0.4 |
| O=C1SC2ON12 | 34.5 ± 0.4 |

| isomer | energy |
|---|---|
| CC(C)(CO)C(=[NH2+])O | 0.0 |
| CC(C)C(=[NH2+])OCO | 8.6 ± 0.6 |
| CC(C)(C[OH2+])C(=N)O | 35.8 ± 0.6 |

| isomer | energy |
|---|---|
| CSC(CC(C)C)N(C)C=O | 0.0 |
| C=N[C@@H](O)[C@@H](CC(C)C)SC | 21.7 ± 0.8 |
| CS/C(=C/N(C)O)CC(C)C | 56.8 ± 0.8 |
| CS[C@H](CC(C)C)[C@@H]1ON1C | 62.0 ± 0.8 |